Lowest calculated barriers found (gas phase, no zero-point energy; reactants and products apart; closed-shell steps only; from a machine-learned potential)

Start: NC(N)(O)C(CO)C[SiH3]
- N.NC(=O)C(CO)C[SiH3]: barrier 37.1 ± 0.6 kcal/mol; ΔE -6.6 ± 0.6 kcal/mol
- NC1(N)O[SiH2]CC1CO.[H][H]: barrier 43.1 ± 0.6 kcal/mol; ΔE -10.6 ± 0.6 kcal/mol
- N=C(N)C(CO)C[SiH3].O: barrier 44.0 ± 0.6 kcal/mol; ΔE 6.9 ± 0.6 kcal/mol
- N[C@@]1(O)N[SiH2]C[C@@H]1CO.[H][H]: barrier 53.1 ± 0.6 kcal/mol; ΔE -2.5 ± 0.6 kcal/mol
- N.N=C(O)C(CO)C[SiH3]: barrier 54.8 ± 0.6 kcal/mol; ΔE 6.9 ± 0.6 kcal/mol
- C[C@@H](CO)[C@@](N)(O)N[SiH3]: barrier 59.3 ± 0.6 kcal/mol; ΔE -15.6 ± 0.6 kcal/mol

---

Start: CC1C(S)=C1Cl.O=C1CC=CN1
- C[C@@H]1C(=S)[C@@]1(Cl)[C@@H]1CCC(=O)N1: barrier 15.7 ± 0.8 kcal/mol; ΔE -40.9 ± 0.8 kcal/mol
- C[C@@H]1C(=S)[C@@]1(Cl)[C@@]1(O)CC=CN1: barrier 21.2 ± 0.8 kcal/mol; ΔE -16.1 ± 0.8 kcal/mol
- C[C@@H]1C(=S)[C@@]1(Cl)[C@H]1CNC(=O)C1: barrier 26.5 ± 0.8 kcal/mol; ΔE -39.8 ± 0.8 kcal/mol

---

Start: C=C(S)CC=N
- NC1CC(=S)C1: barrier 26.8 ± 0.4 kcal/mol; ΔE 5.2 ± 0.4 kcal/mol
- C=C1CC(N)S1: barrier 28.4 ± 0.4 kcal/mol; ΔE -1.5 ± 0.4 kcal/mol
- C=C=S.C=CN: barrier 32.9 ± 0.4 kcal/mol; ΔE 26.9 ± 0.4 kcal/mol
- CC(=S)CC=N: barrier 58.0 ± 0.4 kcal/mol; ΔE -3.6 ± 0.4 kcal/mol
- C=C(S)/C=C/N: barrier 63.6 ± 0.4 kcal/mol; ΔE -1.9 ± 0.4 kcal/mol
- C=C1CCNS1: barrier 75.2 ± 0.5 kcal/mol; ΔE -2.1 ± 0.4 kcal/mol
- C=C([SH2+])/C=C/[NH-]: barrier 81.3 ± 0.5 kcal/mol; ΔE 70.3 ± 0.4 kcal/mol

---

Start: C=C1N[C@@H](C)[C@]1(C)CC
- C=C.CC1=C(C)C(C)N1: barrier 65.0 ± 0.6 kcal/mol; ΔE 30.3 ± 0.6 kcal/mol

---

Start: CN(C=O)C(=O)C(O)CCCl
- CNC=O.O=CCCCl.[C-]#[O+]: barrier 58.8 ± 0.8 kcal/mol; ΔE 27.5 ± 0.8 kcal/mol
- CN(C=O)C(=O)/C=C\CCl.O: barrier 75.4 ± 0.8 kcal/mol; ΔE 16.2 ± 0.8 kcal/mol
- CN=C=O.O=CC(O)CCCl: barrier 76.5 ± 0.8 kcal/mol; ΔE 25.1 ± 0.8 kcal/mol
- CNC=O.O=C=C(O)CCCl: barrier 89.1 ± 0.8 kcal/mol; ΔE 45.8 ± 0.8 kcal/mol
- C.O=C=NC(=O)C(O)CCCl: barrier 98.6 ± 0.8 kcal/mol; ΔE 8.8 ± 0.8 kcal/mol
- CCCl.CN(C=O)C(=O)C=O: barrier 101.3 ± 0.8 kcal/mol; ΔE 21.5 ± 0.8 kcal/mol

---

Start: CC#CSC(CC)C[SiH3]
- CC/C=C/[SiH3].CC=C=S: barrier 40.7 ± 0.6 kcal/mol; ΔE 12.8 ± 0.6 kcal/mol
- C/C=C\C[SiH3].CC=C=S: barrier 45.3 ± 0.6 kcal/mol; ΔE 12.9 ± 0.6 kcal/mol
- CC[C@@H]1C[SiH2][C@@H](C)[C]S1: barrier 48.1 ± 0.6 kcal/mol; ΔE 6.8 ± 0.6 kcal/mol
- C[C@@H]1[C]S[C@@H](C[SiH3])CC1: barrier 72.1 ± 0.7 kcal/mol; ΔE 13.6 ± 0.6 kcal/mol

---

Start: C=CCC1N=CCC=C1C
- C=CCC1CC=NC=C1C: barrier 36.0 ± 0.8 kcal/mol; ΔE -0.1 ± 0.7 kcal/mol
- C=CCC1CC=C(C)C=N1: barrier 42.4 ± 0.7 kcal/mol; ΔE -0.4 ± 0.7 kcal/mol
- C[C@@]12C=CC=N[C@@H]1CCC2: barrier 52.0 ± 0.7 kcal/mol; ΔE -16.4 ± 0.7 kcal/mol
- CC1=CC=CN2CCCC12: barrier 67.7 ± 0.7 kcal/mol; ΔE -12.4 ± 0.7 kcal/mol
- C=CCC1N[C]CC=C1C: barrier 80.0 ± 0.7 kcal/mol; ΔE 35.0 ± 0.7 kcal/mol
- C[C@@H]1CC2=CCC=N[C@H]2C1: barrier 89.5 ± 0.8 kcal/mol; ΔE -15.4 ± 0.7 kcal/mol
- CC1=CCC2CCCC1=N2: barrier 126.7 ± 2.2 kcal/mol; ΔE 30.4 ± 0.7 kcal/mol

---

Start: C#CN(CC)/C(=C/C)C(=C)S
- C#CN(CC)C1(CC)SC1=C: barrier 35.8 ± 0.8 kcal/mol; ΔE 5.2 ± 0.8 kcal/mol
- C=C(S)C#CC.C=C=NCC: barrier 59.4 ± 0.8 kcal/mol; ΔE 17.6 ± 0.8 kcal/mol
- C#CN(CC)[C@@H]1C(=S)C[C@H]1C: barrier 60.8 ± 2.2 kcal/mol; ΔE 1.4 ± 0.8 kcal/mol